Calculated barriers (gas phase, electronic energies; relative to separate molecules; closed-shell steps only; ±2 kcal/mol)

From C#CC1C=C1.C1NC12CN2

| product | barrier (kcal/mol) | kind |
|---|---|---|
| C=C(C1C=C1)N1CC12CN2 | 76 | addition |